Computed reactions, easiest found (electronic energies, gas phase; reactants and products apart; closed-shell steps only)

Reactant: CC(C)C(Cl)Cl
Product: CC(C)=CCl.Cl
Barrier: 58.2 ± 0.4 kcal/mol
Reaction energy: 14.6 ± 0.4 kcal/mol

Reactant: CC(C)C(Cl)Cl
Product: CC(C)[CH-][Cl+]Cl
Barrier: 67.9 ± 2.0 kcal/mol
Reaction energy: 59.9 ± 0.5 kcal/mol

Reactant: CC(C)C(Cl)Cl
Product: C[C@@H](Cl)[C@H](C)Cl
Barrier: 76.0 ± 0.4 kcal/mol
Reaction energy: -2.9 ± 0.4 kcal/mol

Reactant: CC(C)C(Cl)Cl
Product: C/C=C/Cl.CCl
Barrier: 95.7 ± 0.4 kcal/mol
Reaction energy: 24.5 ± 0.4 kcal/mol

Reactant: CC(C)C(Cl)Cl
Product: C=CC.ClCCl
Barrier: 107.3 ± 0.4 kcal/mol
Reaction energy: 28.9 ± 0.4 kcal/mol

Reactant: CC(C)C(Cl)Cl
Product: CC(C)=C(Cl)Cl.[H][H]
Barrier: 125.8 ± 2.0 kcal/mol
Reaction energy: 35.9 ± 0.4 kcal/mol

* * *

Reactant: N/C=C/ON.NN1C(F)=C1F
Product: NO/C=C/[NH2+]C1(F)[C-](F)N1N
Barrier: 2.7 ± 0.8 kcal/mol
Reaction energy: -14.2 ± 0.8 kcal/mol

Reactant: N/C=C/ON.NN1C(F)=C1F
Product: N=C[C@H](ON)[C@]1(F)[C@@H](F)N1N
Barrier: 11.0 ± 0.8 kcal/mol
Reaction energy: -80.1 ± 0.8 kcal/mol

* * *

Reactant: C=CC(CC)(CN=C)C(C)=O
Product: C=C.C=NC/C(=C\C)C(C)=O
Barrier: 62.2 ± 0.8 kcal/mol
Reaction energy: 21.3 ± 0.8 kcal/mol

Reactant: C=CC(CC)(CN=C)C(C)=O
Product: C=C=C(CC)C(C)=O.C=NC
Barrier: 65.7 ± 0.8 kcal/mol
Reaction energy: 29.4 ± 0.8 kcal/mol

Reactant: C=CC(CC)(CN=C)C(C)=O
Product: C=C[C@]1(CC)C=NC[C@]1(C)O
Barrier: 68.7 ± 2.2 kcal/mol
Reaction energy: -9.2 ± 0.8 kcal/mol

Reactant: C=CC(CC)(CN=C)C(C)=O
Product: C=C/C(=C/N=C)CC.CC=O
Barrier: 73.0 ± 0.8 kcal/mol
Reaction energy: 19.4 ± 0.8 kcal/mol

Reactant: C=CC(CC)(CN=C)C(C)=O
Product: C=C=O.C=CC(CC)CN=C
Barrier: 92.1 ± 0.8 kcal/mol
Reaction energy: 29.4 ± 0.8 kcal/mol

Reactant: C=CC(CC)(CN=C)C(C)=O
Product: C=NC[C@]1(C(C)=O)CC[C@@H]1C
Barrier: 100.8 ± 0.8 kcal/mol
Reaction energy: -0.2 ± 0.8 kcal/mol

Reactant: C=CC(CC)(CN=C)C(C)=O
Product: C=NCC1(C(C)=O)CCCC1
Barrier: 105.0 ± 0.8 kcal/mol
Reaction energy: -17.2 ± 0.8 kcal/mol

* * *

Reactant: C[C@]1(OCO)O[C@@H]1O
Product: CC(O)(C=O)OCO
Barrier: 38.7 ± 0.3 kcal/mol
Reaction energy: -16.9 ± 0.3 kcal/mol

Reactant: C[C@]1(OCO)O[C@@H]1O
Product: C=C(OCO)C(O)O
Barrier: 49.0 ± 0.3 kcal/mol
Reaction energy: -7.4 ± 0.3 kcal/mol

* * *

Reactant: N#CC(Cl)Cl
Product: ClC=C=NCl
Barrier: 67.0 ± 2.0 kcal/mol
Reaction energy: 44.4 ± 0.4 kcal/mol

Reactant: N#CC(Cl)Cl
Product: ClC1=NC1Cl
Barrier: 70.5 ± 2.0 kcal/mol
Reaction energy: 29.9 ± 0.3 kcal/mol

Reactant: N#CC(Cl)Cl
Product: ClC1(Cl)C=N1
Barrier: 82.6 ± 0.4 kcal/mol
Reaction energy: 32.8 ± 0.3 kcal/mol

* * *

Reactant: CCC#C[C@H](O)[C@@H](S)CC
Product: CCC=C=CO.CCC=S
Barrier: 45.9 ± 0.7 kcal/mol
Reaction energy: 25.5 ± 0.7 kcal/mol

Reactant: CCC#C[C@H](O)[C@@H](S)CC
Product: CC[C@H]1C=C(O)[C@H](CC)S1
Barrier: 52.3 ± 0.8 kcal/mol
Reaction energy: -33.9 ± 0.7 kcal/mol

Reactant: CCC#C[C@H](O)[C@@H](S)CC
Product: CCC1=C[C@H](O)[C@H](CC)S1
Barrier: 60.9 ± 0.7 kcal/mol
Reaction energy: -33.5 ± 0.7 kcal/mol

Reactant: CCC#C[C@H](O)[C@@H](S)CC
Product: CC/C=C1/S[C@@H](CC)[C@H]1O
Barrier: 64.2 ± 0.7 kcal/mol
Reaction energy: -16.8 ± 0.7 kcal/mol

Reactant: CCC#C[C@H](O)[C@@H](S)CC
Product: CCC#C/C=C(/S)CC.O
Barrier: 70.5 ± 0.7 kcal/mol
Reaction energy: 7.4 ± 0.7 kcal/mol

Reactant: CCC#C[C@H](O)[C@@H](S)CC
Product: CC.CCC#CC(O)C=S
Barrier: 79.0 ± 0.7 kcal/mol
Reaction energy: 24.8 ± 0.7 kcal/mol

Reactant: CCC#C[C@H](O)[C@@H](S)CC
Product: CC/C=C1/O[C@@H]1[C@@H](S)CC
Barrier: 81.2 ± 0.7 kcal/mol
Reaction energy: 7.8 ± 0.7 kcal/mol

Reactant: CCC#C[C@H](O)[C@@H](S)CC
Product: C#CCC.CCC(S)C=O
Barrier: 85.0 ± 0.7 kcal/mol
Reaction energy: 16.6 ± 0.7 kcal/mol

* * *

Reactant: N[C@H](C#CF)[C@H]1CO1
Product: NC=C=C(F)CC=O
Barrier: 53.4 ± 0.6 kcal/mol
Reaction energy: -41.9 ± 0.6 kcal/mol

Reactant: N[C@H](C#CF)[C@H]1CO1
Product: N/C(C#CF)=C/CO
Barrier: 61.8 ± 0.6 kcal/mol
Reaction energy: -17.2 ± 0.6 kcal/mol

Reactant: N[C@H](C#CF)[C@H]1CO1
Product: CC(=O)C(N)C#CF
Barrier: 64.0 ± 2.1 kcal/mol
Reaction energy: -27.4 ± 0.6 kcal/mol

Reactant: N[C@H](C#CF)[C@H]1CO1
Product: C#CF.N=CC1CO1
Barrier: 70.7 ± 0.6 kcal/mol
Reaction energy: 20.7 ± 0.6 kcal/mol

Reactant: N[C@H](C#CF)[C@H]1CO1
Product: F/C=C1/N[C@H]1[C@H]1CO1
Barrier: 78.0 ± 0.6 kcal/mol
Reaction energy: -7.1 ± 0.6 kcal/mol

* * *

Reactant: BrC(Br)C1CC1.FC12CC1=N2
Product: FC1=NC(C(Br)(Br)C2CC2)C1
Barrier: 16.5 ± 0.8 kcal/mol
Reaction energy: -74.0 ± 0.8 kcal/mol